Calculated relative energies of isomers, kJ/mol (gas phase, no zero-point energy; best shapes found)

C[C@@H]1C(=O)C[C@]1(C)Br < CC1=C(O)CC1(C)Br ≈ C[C@]1(Br)C[C@]1(C)C=O < C=C(Br)C/C(O)=C\C < C[C@@H]1C(O)=C[C@]1(C)Br
0, 38 ± 2, 38 ± 2, 50 ± 2, 51 ± 2

---

C=CC(=O)CC(C)=O < C=C1CC(=O)CCO1 < C=C1C=C(O)CCO1 < C=CC(=O)CC(=C)O < C=C1CC(O)=CCO1 < C=C=CC(=O)CCO < C1C[C@@]23C[C@@]2(CO3)O1
0, 15 ± 1, 30 ± 1, 44 ± 1, 58 ± 1, 111 ± 2, 250 ± 1

---

C=CC(N)(C=O)C/C=C/C < C=C/C(N)=C/OC(C)C=C < C=C[C@@H](C)O[C@H]1CCC1=N
0, 38 ± 3, 72 ± 3

---

N=C(Cl)C1=C(N)OC1 < N=C1NC(Cl)=C1CO < NC12NC(Cl)=C1CO2
0, 65 ± 2, 210 ± 2

---

CC(=O)C(CCl)C(C)=S < CC(=O)/C(CCl)=C(\C)S < C=C(S)/C(CCl)=C(/C)O < C=C(O)/C(CCl)=C(\C)S
0, 3 ± 3, 44 ± 3, 51 ± 3

---

C#C[SiH3] < C1=C[SiH2]1 < C=C=[SiH2]
0, 35 ± 1, 92 ± 1

---

C=CC(=C)Br < C=C/C=C/Br < C=C=CCBr < C#CCCBr < C#CC(C)Br < C=C1CC1Br < BrCC1=CC1
0, 3 ± 1, 56 ± 2, 59 ± 2, 63 ± 1, 90 ± 1, 141 ± 1

---

C#CB(O)O < C=C1OB1O < OB=C=CO
0, 122 ± 1, 281 ± 2

---

CC1C=C(C2CC2)C(=O)O1 < CC[C@H]1C(=C=O)[C@@H]1C(C)=O < CCC1=C2C(=O)O[C@@H](C)[C@H]12 < C/C=C1\C(=C=O)[C@@H]1[C@H](C)O < C[C@@H]1OC(O)=C2[C@H]1C21CC1
0, 130 ± 2, 192 ± 2, 218 ± 2, 314 ± 2

---

CNCC(C=O)C(C)=O < CC1(C)ONCC1C=O < CC1(C)ONC/C1=C/O < C=NOC(C)(C)/C=C\O
0, 114 ± 3, 146 ± 3, 161 ± 3